Computed reactions and their energies (gas phase, electronic energies; reactants and products apart; closed-shell steps only; machine-learned potential)

C[C:2](=C=[CH2:1])[C@:3](C)(N=[S:4])[C@H](F)Cl>>C[C:2]#C[CH2:1][S:4]/N=[C:3](/C)C(F)Cl
broken C2–C3; formed C1–S4
reaction energy -19.8 ± 2.1 kcal/mol

C[C:2](=C=[CH2:1])[C@:3](C)(N=[S:4])[C@H](F)Cl>>C[C:2]#C[CH2:1][S:4]/N=[C:3](\C)C(F)Cl
broken C2–C3; formed C1–S4
reaction energy -22.3 ± 2.1 kcal/mol

* * *

C#CC[O:1][CH:2]=N.CC1SCC[BH:3]1>>C#CC[O:1][B:3]1CCSC1C.N=[CH2:2]
broken O1–C2, B3–H4; formed O1–B3, C2–H4
reaction energy -31.9 ± 0.8 kcal/mol

* * *

C=N[N+]1([B-:1]2(CC)C[CH2:2]2)C=[CH:3]1>>C=N[N+]12[CH-][CH:3]1[CH2:2]C[B:1]2CC
broken B1–C2; formed C2–C3
reaction energy -35.3 ± 0.7 kcal/mol

* * *

CS[CH:1]=C=C(C)C=[O:2]>>CS[C:1]#C/C(C)=C\[OH:2]
broken C1–H3; formed O2–H3
reaction energy 4.5 ± 0.6 kcal/mol

CS[CH:1]=[C:2]=C(C)C=[O:3]>>CS[c:1]1[cH:2]c(C)c[o:3]1
broken C1–H4; formed C1–O3, C2–H4
reaction energy -27.6 ± 0.6 kcal/mol

C[C:4](=C=[CH:3][S:2][CH3:1])C=O>>C[CH:4](C#[CH:3])C=O.[CH2:1]=[S:2]
broken C1–H5, S2–C3; formed C4–H5
reaction energy 33.7 ± 0.6 kcal/mol

CSC=[C:1]=C([CH3:2])[CH:3]=[O:4]>>CS/C=[C:1]1\C(=[CH2:2])[CH:3]1[OH:4]
broken C2–H5; formed C1–C3, O4–H5
reaction energy 27.9 ± 0.6 kcal/mol

* * *

CCCO[C@:1]1(C)[CH2:2][C@@H:3]1C>>CCCO[CH:1](C)[C:3](C)=[CH2:2]
broken C1–C2, C3–H4; formed C1–H4
reaction energy -8.2 ± 0.4 kcal/mol

* * *

N#C/[N:1]=[C:2](\F)[CH2:3][OH:4]>>N#C[NH:1][CH:2](F)[CH:3]=[O:4]
broken C3–H5, O4–H6; formed N1–H6, C2–H5
reaction energy 0.7 ± 0.5 kcal/mol

N#C/[N:1]=[C:2](\F)C[OH:3]>>N#C[NH:1][C:2]1(F)C[O:3]1
broken O3–H4; formed N1–H4, C2–O3
reaction energy 16.9 ± 0.5 kcal/mol

N#C/N=[C:1](\[F:2])[CH2:3][OH:4]>>N#C[N+]#[C-:1].[CH2:3]=[O:4].[FH:2]
broken C1–F2, C1–C3, O4–H5; formed F2–H5
reaction energy 50.2 ± 0.5 kcal/mol

N#C/[N:1]=C(\F)[CH2:2]O>>N#C[NH:1]/C(F)=[CH:2]/O
broken C2–H3; formed N1–H3
reaction energy 9.4 ± 0.5 kcal/mol

N#C/N=[C:1](\[F:2])[CH2:3]O>>N#CN=[C:1]=[CH:3]O.[FH:2]
broken C1–F2, C3–H4; formed F2–H4
reaction energy 38.0 ± 0.5 kcal/mol